Computed reactions, easiest found (gas phase, electronic energies; relative to separate molecules; from a machine-learned potential, ±3 kJ/mol)

reaction, barrier, reaction energy (kJ/mol)
C=CC(Br)=C=O.N/C=C(\O)F -> C=C[C@@]1(Br)C(=O)[C@@](O)(F)[C@@H]1N | 37 | -116
C=CC(Br)=C=O.N/C=C(\O)F -> C=C/C(Br)=C(/[O-])C(O)(F)C=[NH2+] | 38 | -30
C=CC(Br)=C=O.N/C=C(\O)F -> C=C[C@@H](Br)C(=O)[C@@H](N)C(=O)F | 97 | -199
C=CC(Br)=C=O.N/C=C(\O)F -> N[C@@H]1C(=O)C(Br)=CC[C@@]1(O)F | 99 | -263